Lowest calculated barriers found (gas phase, no zero-point energy; products apart)

Reactions of FC1(Br)CC/C1=C(/S)C=S
* Br.FC1=C(C(=S)C=S)CC1, activation energy 119 ± 3 kJ/mol, energy change 86 ± 3 kJ/mol
* FC1(Br)CC=C1/C(S)=C\S, activation energy 125 ± 3 kJ/mol, energy change 23 ± 3 kJ/mol
* F[C@]1(Br)CC[C@]12C(=S)[C@@H]2S, activation energy 145 ± 3 kJ/mol, energy change 87 ± 3 kJ/mol
* FC1=C(/C(S)=C\SBr)CC1, activation energy 165 ± 9 kJ/mol, energy change 16 ± 3 kJ/mol
* F.S=CC(=S)C1=C(Br)CC1, activation energy 183 ± 3 kJ/mol, energy change 62 ± 3 kJ/mol
* F[C@]1(Br)CC[C@@H]1C(=S)C=S, activation energy 250 ± 9 kJ/mol, energy change 2 ± 3 kJ/mol
* FC1(Br)CC/C1=C1\CSS1, activation energy 307 ± 9 kJ/mol, energy change 3 ± 3 kJ/mol